Isomers, calculated energies in kcal/mol (gas phase, no zero-point energy; best shapes found; from a machine-learned potential)

CNCC1=C(O)SCO1 < C=NC/C(=C\O)OCS < CNCC(=C=O)OCS < CNC/C(=C\[O-])OC=[SH+]
0.0, 15.1 ± 0.6, 22.4 ± 0.6, 45.4 ± 2.1